Easiest calculated reactions found for CC[Si](C)(C)Cl, by partner (gas phase, no zero-point energy; reactants and products apart; closed-shell steps only; machine-learned potential)

phosphine: C.CC[Si](C)(P)Cl, barrier 76 ± 1 kcal/mol, ΔE -6 ± 1 kcal/mol
1-methoxybutadiene: C/C=C\C(CC[Si](C)(C)Cl)OC, barrier 58 ± 2 kcal/mol, ΔE -18 ± 1 kcal/mol
water: CC[Si](C)(C)O.Cl, barrier 25 ± 1 kcal/mol, ΔE +4 ± 1 kcal/mol
N,N-dimethylvinylamine: CC(CC[Si](C)(C)Cl)N(C)C, barrier 78 ± 1 kcal/mol, ΔE -19 ± 1 kcal/mol
methanethiol: CC[Si](C)(C)SC.Cl, barrier 33 ± 1 kcal/mol, ΔE +12 ± 1 kcal/mol
hydrogen bromide: CC[Si](C)(C)Br.Cl, barrier 38 ± 1 kcal/mol, ΔE 0 ± 1 kcal/mol